Easiest reactions found, calculated (electronic energies, gas phase; products apart; closed-shell steps only; from a machine-learned potential, ±0.5 kcal/mol)

Reactant: CNCOC(/C=C/N)=C(/C)Cl
Product: C=NC.CC(Cl)C(=O)/C=C/N
Barrier: 33.4 kcal/mol
Reaction energy: 0.4 kcal/mol

Reactant: CNCOC(/C=C/N)=C(/C)Cl
Product: CNCC(C)(Cl)C(=O)/C=C/N
Barrier: 48.8 kcal/mol
Reaction energy: -20.8 kcal/mol

Reactant: CNCOC(/C=C/N)=C(/C)Cl
Product: C=C(Cl)/C(=C\CN)OCNC
Barrier: 50.5 kcal/mol
Reaction energy: 12.1 kcal/mol


Reactant: CCC(CN)[N+]1(N)S[B-]1(C)S
Product: C=N.CCC[N+]1(N)S[B-]1(C)S
Barrier: 107.9 kcal/mol
Reaction energy: 25.1 kcal/mol


Reactant: C[C@@H]1C[C@]1(N)CO
Product: CC1CC(=N)C1.O
Barrier: 72.1 kcal/mol
Reaction energy: 2.8 kcal/mol

Reactant: C[C@@H]1C[C@]1(N)CO
Product: C[C@@H]1[CH-][C@]1([NH3+])CO
Barrier: 73.3 kcal/mol
Reaction energy: 69.8 kcal/mol

Reactant: C[C@@H]1C[C@]1(N)CO
Product: C[C-]1CC1([NH3+])CO
Barrier: 73.4 kcal/mol
Reaction energy: 71.2 kcal/mol

Reactant: C[C@@H]1C[C@]1(N)CO
Product: C=C(N)C(C)CO
Barrier: 79.5 kcal/mol
Reaction energy: -10.6 kcal/mol

Reactant: C[C@@H]1C[C@]1(N)CO
Product: C=O.C[C@@H]1C[C@H]1N
Barrier: 103.9 kcal/mol
Reaction energy: 21.6 kcal/mol